Easiest reactions found, calculated (gas phase, electronic energies; products apart; closed-shell steps only; machine-learned potential, ±0.6 kcal/mol)

C/C(CCl)=C(\Cl)N=C=S

| product | barrier (kcal/mol) | reaction energy (kcal/mol) | kind |
|---|---|---|---|
| C=C(C)/C(Cl)=N\C(=S)Cl | 40.6 | 15.6 | [1,5] shift of a group |
| C[C@H]1[C@@H](Cl)[C@]1(Cl)N=C=S | 76.6 | 15.2 |  |

C[BH2-][O+](C)CCN=C=S

| product | barrier (kcal/mol) | reaction energy (kcal/mol) | kind |
|---|---|---|---|
| C.CBOCCN=C=S | 59.4 | -43.2 | loss of methane |

CN(C)C1=NCCO1

| product | barrier (kcal/mol) | reaction energy (kcal/mol) | kind |
|---|---|---|---|
| C/C=N\C(=O)N(C)C | 64.0 | -7.0 |  |
| C/N=C1\OCCN1C | 83.2 | 1.2 | [1,3] shift of a group |

C#CC(=C)/C(=C\N)CN

| product | barrier (kcal/mol) | reaction energy (kcal/mol) | kind |
|---|---|---|---|
| CC1=C=CNC=C1CN | 67.9 | -5.0 |  |

C=CN(C)/C(Cl)=C/C

| product | barrier (kcal/mol) | reaction energy (kcal/mol) | kind |
|---|---|---|---|
| C#C.CC/C(Cl)=N/C | 66.4 | 28.3 | loss of acetylene |
| C#C.CC/C(Cl)=N\C | 73.5 | 33.6 | loss of acetylene |
| C=C[C@]1(Cl)[C@H](C)N1C | 73.6 | 10.3 |  |
| C[C@H]1C[C@H](C)C(Cl)=N1 | 81.7 | -29.8 |  |

C/N=C(C)\C(N)=C(\C)OC

| product | barrier (kcal/mol) | reaction energy (kcal/mol) | kind |
|---|---|---|---|
| C=N/C(C)=C(/N)C(C)OC | 36.4 | 4.1 | [1,5] hydrogen shift |